Calculated reactions, lowest barriers found (gas phase, electronic energies; closed-shell steps only)

reaction, barrier, reaction energy (kcal/mol)
O[C@@]1(F)[C@@H]2N[C@@H]21 >> [O-][C@]1(F)[C@@H]2[NH2+][C@@H]21  26 ± 1  21 ± 1
O[C@@]1(F)[C@@H]2N[C@@H]21 >> N=C/C=C(/O)F  31 ± 1  -50 ± 1
O[C@@]1(F)[C@@H]2N[C@@H]21 >> O[C@@]12N[C@@H]1[C@H]2F  76 ± 1  4 ± 1
CC(F)C(=S)N1C=N1 >> CC(F)/C(S)=N/C#N  5 ± 2  -64 ± 1
CC(F)C(=S)N1C=N1 >> CC(F)c1ncns1  10 ± 2  -84 ± 1
CC(F)C(=S)N1C=N1 >> CC(F)c1nncs1  25 ± 1  -67 ± 1
C=C1N=C(C)C[SiH]1O >> C=C(C)/N=C1/C[SiH]1O  62 ± 1  48 ± 1
C=C1N=C(C)C[SiH]1O >> C=C(N=C(C)C)[SiH]=O  66 ± 1  34 ± 1
C=C1N=C(C)C[SiH]1O >> C=C1C[SiH](O)C(=C)N1  67 ± 1  5 ± 1
C=C1N=C(C)C[SiH]1O >> CC1=C[SiH](O)C(C)=N1  71 ± 1  3 ± 1
C=C1N=C(C)C[SiH]1O >> C=C(C)/N=C(/C)[Si-]=[OH+]  82 ± 1  39 ± 1
C=C1N=C(C)C[SiH]1O >> C=C1C[SiH](O)C(C)=N1  90 ± 1  3 ± 1
C=C1N=C(C)C[SiH]1O >> C=C=NC(=C)[SiH](C)O  91 ± 1  26 ± 1
C=C1N=C(C)C[SiH]1O >> C=C1N2C[C@@H]2C[Si@H]1O  110 ± 2  26 ± 1
C=C[C@@H](C=O)C[C@@H](C=C)OC(F)(F)F >> C=CC(C/C(C=O)=C\C)OC(F)(F)F  85 ± 1  -8 ± 1